Lowest calculated barriers found (gas phase, no zero-point energy; relative to separate molecules; products apart, ions in contact; closed-shell steps only; from a machine-learned potential)

C#C/C(C)=C/Cl.C#CC(N)SN
  CC1=C=CC=C([C@H](N)SN)[C@@H]1Cl   activation energy 121 ± 4 kJ/mol; ΔE -145 ± 4 kJ/mol  ([4+2] cycloaddition)
  C#CC(C)(C=C=C(N)SN)CCl   activation energy 155 ± 4 kJ/mol; ΔE -112 ± 4 kJ/mol  (addition)
  C#C[C@H](N)SN[C@H](Cl)C(C)=C=C   activation energy 213 ± 4 kJ/mol; ΔE -90 ± 4 kJ/mol  (addition)


N=C(Cl)CCl.NC1=C2CC2S1
  N=C1S[C@H]2C[C@@]12[C@](N)(Cl)CCl   activation energy -17 ± 3 kJ/mol; ΔE -281 ± 3 kJ/mol  (addition)


C/C(OC(C)N)=C1\CP1
  CC(=O)C1CP1.CC=N   activation energy 132 ± 3 kJ/mol; ΔE -13 ± 3 kJ/mol
  C[C@H](N)O[C@@]1(C)[C@@H]2CP21   activation energy 167 ± 3 kJ/mol; ΔE +1 ± 3 kJ/mol
  C[C@H](N)O[C@]1(C)[C@H]2CP21   activation energy 196 ± 3 kJ/mol; ΔE +7 ± 3 kJ/mol
  C/C(O)=C1\CP1.CC=N   activation energy 200 ± 3 kJ/mol; ΔE +69 ± 3 kJ/mol
  C=C(OC(C)N)C(C)=P   activation energy 245 ± 9 kJ/mol; ΔE -17 ± 3 kJ/mol
  C[C@H]1N[C@](C)([C@H]2CP2)O1   activation energy 289 ± 3 kJ/mol; ΔE -4 ± 3 kJ/mol


CCC=C=C(SC)C(C)=S
  C/C=C\C1=C(SC)C1(C)S   activation energy 189 ± 3 kJ/mol; ΔE +53 ± 3 kJ/mol
  C=S.CCCC#CC(C)=S   activation energy 195 ± 3 kJ/mol; ΔE +115 ± 3 kJ/mol
  C=C(S)C(=C=CCC)SC   activation energy 236 ± 3 kJ/mol; ΔE +15 ± 3 kJ/mol  ([1,3] hydrogen shift)
  C#CC(SC)C(C)=S.C=C   activation energy 265 ± 3 kJ/mol; ΔE +139 ± 3 kJ/mol  (loss of ethylene)
  C/C=C\C=C(\SC)C(C)=S   activation energy 277 ± 3 kJ/mol; ΔE -55 ± 3 kJ/mol  ([1,3] hydrogen shift)
  C=C=S.CCCC#CSC   activation energy 301 ± 3 kJ/mol; ΔE +134 ± 3 kJ/mol
  C.CCC#CC(=S)C(C)=S   activation energy 332 ± 3 kJ/mol; ΔE +71 ± 3 kJ/mol  (loss of methane)


C=C1NC(C)(O)C(C)=C1O
  C=C(N)/C(O)=C(/C)C(C)=O   activation energy 183 ± 3 kJ/mol; ΔE +37 ± 3 kJ/mol
  C=C1N=C(C)C(C)=C1O.O   activation energy 206 ± 3 kJ/mol; ΔE +40 ± 3 kJ/mol  (loss of water)
  CC(=N)/C(O)=C(/C)C(C)=O   activation energy 245 ± 3 kJ/mol; ΔE +11 ± 3 kJ/mol
  C=C(NC(C)=O)/C(O)=C/C   activation energy 293 ± 3 kJ/mol; ΔE +2 ± 3 kJ/mol
  CC1=NC(C)(O)C(C)=C1O   activation energy 295 ± 3 kJ/mol; ΔE -11 ± 3 kJ/mol  ([1,3] hydrogen shift)
  C.C=C1N=C(O)C(C)=C1O   activation energy 370 ± 3 kJ/mol; ΔE +32 ± 3 kJ/mol  (loss of methane)


N=C1C=C1N=O.NC1C/C1=C/O
  N=C1C=C1N(O)[C@]1(C=O)C[C@@H]1N   activation energy 7 ± 9 kJ/mol; ΔE -251 ± 9 kJ/mol  (addition)
  N=C=C(N=O)[C@H]1[C@@H](O)[C@]12C[C@@H]2N   activation energy 25 ± 9 kJ/mol; ΔE -242 ± 9 kJ/mol
  N=C1C=C1NO[C@]1(C=O)C[C@H]1N   activation energy 42 ± 9 kJ/mol; ΔE -230 ± 9 kJ/mol  (addition)
  N=C1C=C1N(O)C(O)C1=C(N)C1   activation energy 100 ± 9 kJ/mol; ΔE -163 ± 9 kJ/mol  (addition)


C[C@]12C[C@@H]1CCC(P)=C2N
  C=CC/C(C)=C(\N)C(=C)P   activation energy 154 ± 3 kJ/mol; ΔE -65 ± 3 kJ/mol


CC(N)(O)C#CP
  CC(=O)C#CP.N   activation energy 171 ± 2 kJ/mol; ΔE +28 ± 2 kJ/mol  (loss of ammonia)
  CC([NH3+])(O)C#C[PH-]   activation energy 185 ± 2 kJ/mol; ΔE +143 ± 2 kJ/mol  ([1,5] hydrogen shift)
  C#CP.CC(N)=O   activation energy 213 ± 2 kJ/mol; ΔE -7 ± 2 kJ/mol
  CC(=N)C#CP.O   activation energy 229 ± 2 kJ/mol; ΔE +36 ± 2 kJ/mol  (loss of water)
  CC1(O)[C-]=C(P)[NH2+]1   activation energy 240 ± 2 kJ/mol; ΔE +219 ± 2 kJ/mol  (ring closure (ring of 4))
  C=C(N)C#CP.O   activation energy 245 ± 2 kJ/mol; ΔE +51 ± 2 kJ/mol  (loss of water)
  CC(N)=C=C(O)P   activation energy 256 ± 2 kJ/mol; ΔE +10 ± 2 kJ/mol  ([1,3] shift of a group)


Cl[C@@H]1[C@@H]2CCC[C@H]12
  ClC1C=CCCC1   activation energy 178 ± 9 kJ/mol; ΔE -65 ± 2 kJ/mol
  ClC=C1CCCC1   activation energy 257 ± 2 kJ/mol; ΔE -43 ± 2 kJ/mol


C[C@H]1CO[C@@H](O)OC1(C)C
  CC(COC=O)C(C)(C)O   activation energy 174 ± 2 kJ/mol; ΔE -15 ± 2 kJ/mol
  CC(CO)C(C)(C)OC=O   activation energy 181 ± 2 kJ/mol; ΔE -1 ± 2 kJ/mol
  C=O.CC=C(C)C.O=CO   activation energy 260 ± 2 kJ/mol; ΔE +137 ± 2 kJ/mol
  C=C(C)C(C)COC(O)O   activation energy 264 ± 2 kJ/mol; ΔE +54 ± 2 kJ/mol


COC[N+]#C/C=C/C(C)=O
  CC(=O)CC1C#[N+]COC1   activation energy 247 ± 3 kJ/mol; ΔE +24 ± 3 kJ/mol
  COC[N+]#CC=C=C(C)O   activation energy 254 ± 3 kJ/mol; ΔE +83 ± 3 kJ/mol  ([1,3] hydrogen shift)
  C/C(O)=C/C1C#[N+]COC1   activation energy 262 ± 3 kJ/mol; ΔE +44 ± 3 kJ/mol
  C=C=O.C=CC#[N+]COC   activation energy 315 ± 3 kJ/mol; ΔE +92 ± 3 kJ/mol  (loss of ketene)
  C=C1OC1CC#[N+]COC   activation energy 372 ± 3 kJ/mol; ΔE +144 ± 3 kJ/mol


C[C@]1(CC=O)CC[C@@H]1CN
  CC1(C)CCC1CNC=O   activation energy 329 ± 3 kJ/mol; ΔE -64 ± 3 kJ/mol